Reactions found by calculation (gas phase, electronic energies; reactants and products apart; machine-learned potential)

C[C@@H:1]1N[C@:2]1(F)C#N>>C/[CH:1]=[NH+]/[C-:2](F)C#N
broken C1–C2
Ea = 1.63 ± 0.02 eV, ΔE 0.89 ± 0.02 eV

C[C@@H:1]1[NH:2][C@@:3]1(C#N)[F:4]>>C[CH:1]([C:3](C#N)=[NH:2])[F:4]
broken C1–N2, C3–F4; formed C1–F4
Ea = 2.64 ± 0.02 eV, ΔE -0.73 ± 0.02 eV

F[C@:3]1(C#[N:4])N[C@H:2]1[CH3:1]>>F[C:3](=C=[NH:4])N[CH:2]=[CH2:1]
broken C1–H5, C2–C3; formed N4–H5
Ea = 2.68 ± 0.02 eV, ΔE 1.04 ± 0.02 eV

C[C@@H]1[NH:1][C@@:2]1(C#N)[F:3]>>CC1[N:1]=[C:2]1C#N.[FH:3]
broken N1–H4, C2–F3; formed F3–H4
Ea = 2.73 ± 0.02 eV, ΔE 0.91 ± 0.02 eV

F[C@]1([C:2]#[N:3])N[C@H]1[CH3:1]>>F[C@]12N[C@H]1[CH2:1][C:2]2=[NH:3]
broken C1–H4; formed C1–C2, N3–H4
Ea = 4.68 ± 0.03 eV, ΔE 0.97 ± 0.02 eV

* * *

CC1=C[CH:1](C)[C:2]1=S>>CC(/C=[CH:1]/C)=[C:2]=S
broken C1–C2
Ea = 1.29 ± 0.02 eV, ΔE 0.10 ± 0.02 eV

CC1=C[CH:1](C)[C:2]1=S>>CC(/C=[CH:1]\C)=[C:2]=S
broken C1–C2
Ea = 1.46 ± 0.02 eV, ΔE 0.12 ± 0.02 eV

CC1=C[CH:1](C)[C:2]1=[S:3]>>CC1=C[C@@:1]2(C)[C@@H:2]1[S:3]2
broken C1–H4; formed C1–S3, C2–H4
Ea = 2.84 ± 0.02 eV, ΔE 0.75 ± 0.02 eV

CC1=C[CH:1]([CH3:2])[C:3]1=S>>C/C(=C/[CH:1]=[CH2:2])[CH:3]=S
broken C1–C3, C2–H4; formed C3–H4
Ea = 3.21 ± 0.02 eV, ΔE -0.16 ± 0.02 eV

C[C:1]1=[CH:2][CH:3](C)C1=S>>C[C@:1]12C(=S)[C@:3]1(C)[CH2:2]2
broken C3–H4; formed C1–C3, C2–H4
Ea = 3.43 ± 0.09 eV, ΔE 0.68 ± 0.02 eV

CC1=C[CH:1](C)C1=[S:2]>>CC1=C[C:1](C)=C1[SH:2]
broken C1–H3; formed S2–H3
Ea = 3.54 ± 0.02 eV, ΔE 1.64 ± 0.02 eV

* * *

CC(P)=[C:1]=[O:2].N[C@]12C[NH:3][C@H]1N2>>C/C(P)=[C:1](/[OH:2])[N:3]1C[C@]2(N)N[C@@H]21
broken N3–H4; formed C1–N3, O2–H4
Ea = 1.07 ± 0.03 eV, ΔE -0.77 ± 0.03 eV

* * *

C=CC#CC(=[O:1])[C:2](C)(C)[CH2:3][OH:4]>>C=CC#CC([OH:1])=[C:2](C)C.[CH2:3]=[O:4]
broken C2–C3, O4–H5; formed O1–H5
Ea = 1.71 ± 0.02 eV, ΔE 1.23 ± 0.02 eV

C=C[C:1]#C[C:2](=O)[C:3](C)(C)[CH2:4]O>>C=C[CH:1]=C=[C:2]=O.C[C:3](C)=[CH:4]O
broken C2–C3, C4–H5; formed C1–H5
Ea = 2.40 ± 0.02 eV, ΔE 1.19 ± 0.02 eV

C=CC#CC(=O)[C:1](C)(C)[CH2:2][OH:3]>>C=CC#CC(=O)[CH:1](C)C.[CH2:2]=[O:3]
broken C1–C2, O3–H4; formed C1–H4
Ea = 4.28 ± 0.02 eV, ΔE 0.96 ± 0.02 eV

* * *

PC1=C2OC[CH:2]1[CH2:1]2>>PC1=[CH:2]COC1=[CH2:1]
broken C1–C2
Ea = 0.55 ± 0.09 eV, ΔE -4.34 ± 0.09 eV

* * *

N=C(O)C(C(F)=[CH2:1])=[C:2]=S>>N=C(O)C1=C(F)[CH2:1][C:2]1=S
formed C1–C2
Ea = 1.17 ± 0.03 eV, ΔE -0.07 ± 0.03 eV

C=C(F)C(=C=S)C(=[NH:1])[OH:2]>>C=C(F)C(=C=S)C([NH2:1])=[O:2]
broken O2–H3; formed N1–H3
Ea = 1.45 ± 0.03 eV, ΔE -0.55 ± 0.03 eV

N=[C:3]([C:2](=C=S)C(F)=[CH2:1])[OH:4]>>FC([CH3:1])=[C:2]=C=S.N=[C:3]=[O:4]
broken C2–C3, O4–H5; formed C1–H5
Ea = 1.94 ± 0.03 eV, ΔE 0.53 ± 0.03 eV

C=C(F)C(=C=[S:1])C(O)=[NH:2]>>C=C(F)c1[c-][sH+:1][n:2]c1O
broken N2–H3; formed S1–N2, S1–H3
Ea = 3.15 ± 0.09 eV, ΔE 2.01 ± 0.03 eV